Computed reactions and their energies (electronic energies, gas phase; products apart; machine-learned potential, ±3 kJ/mol)

reaction, reaction energy (kJ/mol)
C=CSC(=C)N(C)C=N>>C#N.C=CS/C(C)=N/C  31
C=CSC(=C)N(C)C=N>>CN(C=N)[C-]1CCC=[S+]1  79
C=CSC(=C)N(C)C=N>>C#C.CC(=S)N(C)C=N  105
C=CSC(=C)N(C)C=N>>C=CS/C(CC=N)=N\C  -6
C=CSC(=C)N(C)C=N>>C#N.C=CSC(=C)NC  56